Easiest reactions found, calculated (electronic energies, gas phase; products apart; closed-shell steps only)

reaction, barrier, reaction energy (kJ/mol)
CC(F)C1=NC(=O)NOC1 >> CC(F)C1=NC(O)=NOC1  197 ± 3  +16 ± 3
CC(F)C1=NC(=O)NOC1 >> CC(F)/C(=C/ON)N=C=O  222 ± 3  +31 ± 3
CC(F)C1=NC(=O)NOC1 >> C=O.CC(F)C#N.N=C=O  263 ± 3  -34 ± 3
CC(F)C1=NC(=O)NOC1 >> C/C(F)=C(/CON)N=C=O  278 ± 3  +35 ± 3
CC(F)C1=NC(=O)NOC1 >> CC(F)/C(C=O)=N/C(=N)O  297 ± 9  -94 ± 3